Calculated reactions (electronic energies, gas phase; relative to separate molecules; closed-shell steps only; from a machine-learned potential)

reaction, barrier (eV)
CC[C@H]1CCC[C@@H](Br)C1 -> Br.CCC1C=CCCC1 | 2.39 ± 0.03
CC[C@H]1CCC[C@@H](Br)C1 -> Br.CCC1CC=CCC1 | 2.49 ± 0.03
CC[C@H]1CCC[C@@H](Br)C1 -> CC[C@H]1CCC[C@H]1CBr | 3.05 ± 0.03
CC[C@H]1CCC[C@@H](Br)C1 -> C/C=C/CCCC(C)Br | 4.16 ± 0.09
COCc1ccccc1 -> C=C1C=CC=CC1.C=O | 2.81 ± 0.02
COCc1ccccc1 -> C.O=Cc1ccccc1 | 3.82 ± 0.09
COCc1ccccc1 -> C1=CC2COCC2=CC1 | 4.09 ± 0.09
COCc1ccccc1 -> COC=C1C=CCC=C1 | 4.18 ± 0.02
COCc1ccccc1 -> COCC1=C[C@H]2[C@H]3[C@@H]1[C@@H]23 | 4.50 ± 0.02
COCc1ccccc1 -> COCC1=C=CC=CC1 | 4.63 ± 0.02
COCc1ccccc1 -> C1=C[C@H]2COC[C@@H]2C=C1 | 5.26 ± 0.02
CNC.COCOC(F)(F)F -> CN(C)C.OCOC(F)(F)F | 2.63 ± 0.03
BrC1OC[SiH2]1 -> Br.C1=[SiH]CO1 | 2.17 ± 0.02
BrC1OC[SiH2]1 -> C=[SiH2].O=CBr | 2.32 ± 0.09
BrC1OC[SiH2]1 -> O=C[SiH2]CBr | 2.44 ± 0.02
BrC1OC[SiH2]1 -> C=[O+]C([SiH2-])Br | 2.96 ± 0.09
BrC1OC[SiH2]1 -> BrC1[OH+]C[SiH-]1 | 3.09 ± 0.02